Lowest calculated barriers found (gas phase, no zero-point energy; products apart; closed-shell steps only; from a machine-learned potential)

S=C1C(Br)=N[C@@H]2CC[C@H]12

| product | barrier (kJ/mol) | reaction energy (kJ/mol) |
|---|---|---|
| [S-]C1=CCCC=[N+]=C1Br | 182 ± 9 | 160 ± 21 |
| SC1=C2CCC2N=C1Br | 277 ± 3 | 53 ± 3 |
| SC1=C(Br)N=C2CCC21 | 330 ± 3 | 53 ± 3 |

---

CCC(=N)N=N

| product | barrier (kJ/mol) | reaction energy (kJ/mol) |
|---|---|---|
| CC[C]N.N#N | 104 ± 2 | -64 ± 2 |
| C/C=C(/[NH-])[NH+]=N | 252 ± 2 | 142 ± 9 |
| N=C1CC[NH2+][N-]1 | 253 ± 2 | 48 ± 2 |

---

CCCC(=O)P(C)F

| product | barrier (kJ/mol) | reaction energy (kJ/mol) |
|---|---|---|
| C=C.C=C(O)P(C)F | 251 ± 2 | 146 ± 2 |
| C=PC(=O)CCC.F | 280 ± 2 | 172 ± 2 |
| CC/C=C(\O)P(C)F | 298 ± 2 | 39 ± 2 |
| C=PF.CCCC=O | 329 ± 3 | 119 ± 2 |

---

C#COCN(C)BC

| product | barrier (kJ/mol) | reaction energy (kJ/mol) |
|---|---|---|
| C=[N+](C)[BH-](C)C=C=O | 31 ± 2 | -91 ± 2 |
| C#CO[BH-](C)[N+](=C)C | 130 ± 2 | -30 ± 2 |
| CBN(C)CC=C=O | 170 ± 2 | -153 ± 2 |

---

C#C/C(=C(\C)CO)C(C)CC

| product | barrier (kJ/mol) | reaction energy (kJ/mol) |
|---|---|---|
| C#C[C@@]1([C@H](C)CC)C[C@H]1CO | 307 ± 9 | 35 ± 2 |
| C#C/C(=C\C)C(C)CC.C=O | 309 ± 9 | 72 ± 2 |

---

C[C@@]1(O)C[SiH2][C@H](C=O)C1

| product | barrier (kJ/mol) | reaction energy (kJ/mol) |
|---|---|---|
| CC1(O)C[SiH2]/C(=C\O)C1 | 271 ± 3 | 47 ± 3 |
| C=C1C[SiH2]C(C=O)C1.O | 286 ± 3 | 83 ± 3 |
| CC1=C[SiH2]C(C=O)C1.O | 297 ± 3 | 60 ± 3 |
| CC1=CC(C=O)[SiH2]C1.O | 314 ± 3 | 67 ± 3 |
| CC1(OC=O)CC[SiH2]C1 | 377 ± 3 | -22 ± 3 |
| C.O=CC1CC(=O)C[SiH2]1 | 388 ± 3 | 52 ± 3 |

---

CC1=C(C)[C@@H](C)NC[C@H]1O

| product | barrier (kJ/mol) | reaction energy (kJ/mol) |
|---|---|---|
| CC1=C(C)C(C)NC=C1.O | 295 ± 3 | 27 ± 3 |
| C/C=N/CC(O)/C(C)=C/C | 415 ± 9 | 62 ± 3 |

---

C=CONC(O)OC

| product | barrier (kJ/mol) | reaction energy (kJ/mol) |
|---|---|---|
| CC=O.COC(=N)O | 150 ± 3 | -196 ± 2 |
| C=CONC=O.CO | 186 ± 2 | 27 ± 2 |
| CO[C@@H]1NO[C@@H](C)O1 | 188 ± 2 | -68 ± 2 |
| C=CO/N=C\OC.O | 229 ± 2 | 38 ± 2 |
| C=CO/N=C/OC.O | 233 ± 2 | 21 ± 2 |
| C=COC(N)(O)OC | 263 ± 2 | -188 ± 2 |